Computed reactions, easiest found (electronic energies, gas phase; products apart; closed-shell steps only; machine-learned potential)

# C=CSN(C)/N=C(\C)CC

| product | barrier (kcal/mol) | reaction energy (kcal/mol) |
|---|---|---|
| CCC(C)(CC=S)/N=N/C | 29.7 ± 0.7 | -10.1 ± 0.7 |
| C=N/N=C(\C)CC.CC=S | 37.3 ± 0.7 | 4.0 ± 0.7 |
| C=C=S.CCC(C)/N=N/C | 42.9 ± 0.7 | 14.0 ± 0.7 |
| C=C(CC)/N=N/C.C=CS | 46.4 ± 0.7 | 14.6 ± 0.7 |
| C/C=C(\C)N1CCSN1C | 71.7 ± 0.7 | -4.3 ± 0.7 |

* * *

# CCC(=O)C(=N)C(S)N(C)C

| product | barrier (kcal/mol) | reaction energy (kcal/mol) |
|---|---|---|
| CC[C@@]1(O)S[C@H](N(C)C)C1=N | 33.9 ± 0.8 | 2.5 ± 0.8 |
| CCC(=O)C(=N)C([S-])[NH+](C)C | 34.3 ± 0.8 | 6.5 ± 0.8 |
| CCC(=O)N[C]C(S)N(C)C | 58.8 ± 0.8 | 30.9 ± 0.8 |
| C/C=C(\O)C(=N)C(S)N(C)C | 77.1 ± 0.8 | 8.2 ± 0.8 |
| CC[C]O.CN(C)C1SC1=N | 87.9 ± 0.8 | 75.4 ± 0.8 |

* * *

# C=C(O)N1NC1=O

| product | barrier (kcal/mol) | reaction energy (kcal/mol) |
|---|---|---|
| N=C1N=C(O)CO1 | 13.7 ± 2.1 | -57.7 ± 0.5 |
| C=C(O)NN=C=O | 38.3 ± 0.5 | -20.4 ± 0.5 |

* * *

# CC1=C(C2(O)CO2)OCS1

| product | barrier (kcal/mol) | reaction energy (kcal/mol) |
|---|---|---|
| CC1=C(C(=O)CO)OCS1 | 31.6 ± 0.7 | -24.9 ± 0.7 |
| C=C1SCO/C1=C(\O)CO | 32.2 ± 0.7 | -9.7 ± 0.7 |
| CC1SCO/C1=C(\O)C=O | 60.6 ± 2.1 | -23.4 ± 0.7 |
| C=C1SCO/C1=C1/CO1.O | 73.8 ± 0.7 | 29.7 ± 0.7 |

* * *

# B/C=C(/CC)CNN

| product | barrier (kcal/mol) | reaction energy (kcal/mol) |
|---|---|---|
| BCC(=C)CC.N=N | 43.9 ± 0.6 | 21.2 ± 0.6 |
| CCC12C[BH2-][NH+]1NC2 | 48.1 ± 0.6 | -6.8 ± 0.6 |

* * *

# C#C[C@@H](F)[C@H](O)NC

| product | barrier (kcal/mol) | reaction energy (kcal/mol) |
|---|---|---|
| C#CC(F)C=O.CN | 43.5 ± 0.6 | 19.3 ± 0.6 |
| C#CC(F)/C=N/C.O | 56.9 ± 0.6 | 12.5 ± 0.6 |